Computed reactions, easiest found (gas phase, electronic energies; products apart; closed-shell steps only; ±3 kJ/mol)

{
  "reactant": "C=C1CCOC(C)/C1=N\\S",
  "reactions_kj_mol": [
    {
      "product": "C=C1CCOC(C)/C1=[NH+]\\[S-]",
      "barrier": 200,
      "reaction_energy": 6,
      "type": "[1,2] hydrogen shift"
    },
    {
      "product": "C=C1CCOC(C)=C1N=[SH2]",
      "barrier": 256,
      "reaction_energy": 157,
      "type": "[1,4] hydrogen shift"
    },
    {
      "product": "C=C/C(=N\\S)C(=C)CCO",
      "barrier": 292,
      "reaction_energy": 46
    }
  ]
}

{
  "reactant": "CCCC(C)(C)CC(C)N",
  "reactions_kj_mol": [
    {
      "product": "C=CCC(C)(C)CCC.N",
      "barrier": 305,
      "reaction_energy": 63,
      "type": "loss of ammonia"
    }
  ]
}

{
  "reactant": "C=C(C)/C(=C\\CN)CCN",
  "reactions_kj_mol": [
    {
      "product": "C=C(C)[C@H](CCN)[C@@H]1CN1",
      "barrier": 337,
      "reaction_energy": 48
    },
    {
      "product": "C.C=C=C(/C=C\\N)CCN",
      "barrier": 381,
      "reaction_energy": 96,
      "type": "loss of methane"
    },
    {
      "product": "C=C(C)[C@H]1CCN[C@@H]1CN",
      "barrier": 414,
      "reaction_energy": -50
    }
  ]
}

{
  "reactant": "C#CC(C)S/C(=C\\C)NC",
  "reactions_kj_mol": [
    {
      "product": "CC=C=CC(C)C(=S)NC",
      "barrier": 93,
      "reaction_energy": -93,
      "type": "[3,3] sigmatropic shift"
    }
  ]
}